Calculated start, saddle point and product (gas phase, electronic energies; ±0.5 kcal/mol)

COC[N+]#CCS → C=O.C=[N+]=CCS (loss of formaldehyde)

15
reactant, positions in Å
C 0.237 0.711 -2.471
C -0.355 0.482 -1.162
N -0.780 0.314 -0.112
S 2.031 0.943 -2.326
H 0.062 -0.178 -3.078
H -0.262 1.556 -2.942
H 1.967 2.214 -1.911
C -1.314 -0.057 1.257
O -0.908 -1.295 1.591
C 0.446 -1.374 2.062
H -2.392 -0.030 1.139
H -0.951 0.743 1.905
H 1.144 -1.196 1.244
H 0.573 -2.381 2.439
H 0.607 -0.651 2.861

15
transition state, 26.6 kcal/mol above the reactant
C 0.625 0.283 -1.882
C -0.166 0.036 -0.646
N -1.181 0.526 -0.157
S 2.360 0.575 -1.453
H 0.606 -0.612 -2.503
H 0.185 1.110 -2.431
H 2.185 1.820 -0.992
C -1.639 0.217 1.173
O -1.032 -1.025 1.575
C 0.259 -1.077 1.464
H -2.706 0.041 1.186
H -1.346 1.023 1.844
H 0.416 -0.803 0.040
H 0.674 -2.078 1.478
H 0.862 -0.235 1.802

15
product, +8.5 kcal/mol relative to the reactant
C 0.356 0.719 -2.618
C 0.292 -0.066 -1.358
N -0.342 0.312 -0.343
S 2.068 1.299 -2.783
H 0.181 0.055 -3.462
H -0.362 1.533 -2.635
H 1.987 2.231 -1.825
C -0.921 0.658 0.707
O -0.566 -1.248 2.450
C -0.414 -1.900 3.459
H -1.935 0.328 0.890
H -0.404 1.288 1.421
H 0.852 -0.994 -1.271
H -0.706 -2.955 3.502
H 0.021 -1.459 4.364

Changing bonds at start, saddle and product (Å; atoms numbered as listed): C8–O9 1.34, 1.44, 2.61; C10–H13 1.09, 1.46, 4.98; C2–H13 3.29, 1.23, 1.09


C=C(C#N)SC1CN1 → C1=NC1.CC(=S)C#N

14
reactant, positions in Å
C 1.504 -0.660 -1.950
C 0.373 -0.407 -1.281
C -0.537 -1.464 -0.950
N -1.283 -2.296 -0.642
S -0.112 1.233 -0.847
C -1.015 0.952 0.666
C -0.360 0.223 1.772
N -0.583 1.670 1.871
H 1.731 -1.662 -2.281
H 2.194 0.136 -2.188
H -2.085 0.889 0.544
H 0.648 -0.134 1.604
H -0.974 -0.381 2.421
H 0.287 2.153 1.670

14
transition state, 42.3 kcal/mol above the reactant
C 1.421 0.045 -0.698
C 0.173 -0.451 -1.198
C -0.060 -1.865 -1.263
N -0.225 -3.011 -1.342
S -1.093 0.611 -1.408
C -1.036 1.305 0.676
C -0.889 0.149 1.554
N 0.128 1.208 1.306
H 2.199 -0.691 -0.530
H 1.761 0.949 -1.192
H -1.655 2.176 0.533
H -0.743 -0.805 1.051
H -1.273 0.099 2.564
H 1.083 0.533 0.358

14
product, +23.2 kcal/mol relative to the reactant
C 1.852 0.344 -1.186
C 0.480 0.030 -1.689
C -0.130 -1.148 -1.123
N -0.596 -2.104 -0.663
S -0.349 0.898 -2.779
C -1.660 0.834 1.482
C -1.185 -0.363 2.141
N -0.426 0.695 1.302
H 2.499 -0.528 -1.298
H 2.262 1.188 -1.730
H -2.450 1.513 1.206
H -1.308 -1.327 1.668
H -0.980 -0.353 3.202
H 1.782 0.577 -0.123

Changing bonds at start, saddle and product (Å; atoms numbered as listed): S5–C6 1.78, 2.20, 4.46; N8–H14 1.01, 1.51, 2.63; C1–H14 4.74, 1.21, 1.09